Calculated relative energies of isomers, kcal/mol (gas phase, no zero-point energy; best shapes found)

| isomer | energy |
|---|---|
| CO/N=C\C(=O)C(C)(N)CBr | 0.0 |
| C[C@H](N=O)C(=O)[C@@](C)(N)CBr | 2.6 ± 0.8 |
| CO[C@]1([C@@](C)(N)CBr)C=NO1 | 15.0 ± 0.8 |
| CO/C(=C/N=O)C(C)(N)CBr | 19.8 ± 0.8 |
| [C-]#[N+]O[C@@H](OC)[C@@](C)(N)CBr | 34.8 ± 0.8 |

---

| isomer | energy |
|---|---|
| C[C@H]1C[C@@H]2CCC[C@H]1C2 | 0.0 |
| CC(C)C1CC=CCC1 | 13.4 ± 0.4 |
| CCC[C@H]1CC=C[C@@H]1C | 16.6 ± 0.4 |

---

| isomer | energy |
|---|---|
| C[C@H]1C[C@]12CS2 | 0.0 |
| C[C@H]1C[C@@]12CS2 | 0.3 ± 0.4 |
| CC1C=C1CS | 20.9 ± 0.4 |

---

| isomer | energy |
|---|---|
| C1C[C@@H]2CC[SiH2][C@H](C1)C2 | 0.0 |
| [SiH3][C@@H]1CC[C@@H]2CC[C@H]1C2 | 9.0 ± 0.6 |
| [SiH3][C@H]1C[C@H]2CCC[C@@H]1C2 | 9.3 ± 0.6 |
| CC1CCCC=C([SiH3])C1 | 22.0 ± 0.6 |
| C[C@H]([SiH3])[C@H]1CC=CCC1 | 22.8 ± 0.6 |
| C[C@@H]1CCC=C[C@@H]([SiH3])C1 | 27.1 ± 0.6 |
| C[C@H]1CCC[C@@H](C=[SiH2])C1 | 38.1 ± 0.6 |

---

| isomer | energy |
|---|---|
| CC[C@H](C)[C@@]1(F)OC1(C)C | 0.0 |
| CC/C(C)=C(\F)C(C)(C)O | 0.4 ± 0.7 |
| CCCC1(F)COC1(C)C | 4.8 ± 0.7 |
| CC/C=C(\F)C(C)(C)OC | 10.6 ± 0.7 |

---

| isomer | energy |
|---|---|
| C=CC(=N)CO | 0.0 |
| C=C(C=N)CO | 0.9 ± 0.4 |
| OCC1CC=N1 | 13.8 ± 0.4 |
| NC1C/C1=C\O | 25.1 ± 0.4 |
| C1CC2(CO2)N1 | 26.7 ± 0.4 |
| OC[C@]12C[C@H]1N2 | 43.5 ± 0.4 |